Easiest reactions found, calculated (gas phase, electronic energies; from a machine-learned potential, ±0.6 kcal/mol)

CB(C)[C@]1(N)C[C@H](C)C1
* C[BH-](C)[NH+]=C1CC(C)C1, barrier 46.8 kcal/mol   reaction energy -1.1 kcal/mol
* CC1C=C([B-](C)(C)[NH3+])C1, barrier 64.5 kcal/mol   reaction energy -5.0 kcal/mol
* CB(C)C[C@H]1C[C@H](N)C1, barrier 70.5 kcal/mol   reaction energy -0.4 kcal/mol
* CB(C)C(=N)CC(C)C, barrier 83.1 kcal/mol   reaction energy -10.8 kcal/mol